Ring opening, calculated barrier (gas phase, no zero-point energy)

barrier in kJ/mol
C=C1OOC(C)=C(N)C1C → C=C([O-])C(C)C(=[NH2+])C(C)=O: 2 ± 3
O=C1N=C=NN1 → N#C/N=[NH+]\[C-]=O: 11 ± 2
NC1=CNN1 → N=CC(=N)N: 94 ± 2
FC1=CSC1(F)Cl → F/C(Cl)=C(\F)C=S: 121 ± 9
C=C(C)C1=C(N)CN1 → C=C(C)C(=N)C(=C)N: 129 ± 2
CN1CC1(C=O)CCl → C=[N+](C)/C(=C\[O-])CCl: 137 ± 2
C/N=C1\OC(P)N1C → C/N=C([O-])/[N+](C)=C\P: 142 ± 2
C=C(N)C1=C(N)C1 → C=C(N)C(=C)[C]N: 146 ± 2
O=C[C@H]1N2[C@@H](Cl)O[C@@]12CO → [O-]/C=C/[N+]1=C(CO)OC1Cl: 155 ± 3
C/N=C/C1(C)CN1NC → C=[N+](NC)[C-](C)/C=N/C: 156 ± 3
C/C(N)=C1\C=CCO1 → C=C/C=C(\[O-])C(C)=[NH2+]: 164 ± 3
CC1CC=CC(F)=N1 → C=C/C=C(F)\N=C/C: 208 ± 2